Calculated relative energies of isomers, kJ/mol (gas phase, no zero-point energy; best shapes found; from a machine-learned potential, ±3 kJ/mol)

isomer,energy
N=C1C[C@H](Cl)[C@@H](N)NS1,0
N=CNSC(=N)CCCl,35
N=CC(Cl)CC(=N)SN,44

---

isomer,energy
C/C=C1\COC[Si]1(C)O,0
C=C[C@H]1COC[Si@]1(C)O,9
C=CC(=C)[Si](C)(O)CO,23
C=C1CCO[Si]1(C)CO,26
C[Si](O)(CO)C1=CCC1,62
C=CC(=C)[Si](C)([O-])[OH+]C,85
C=C[C@]1(C)[C@H](O)[Si@@]1(C)O,108

---

isomer,energy
COC(C)(F)C(C)=O,0
C=C(O)C(C)(F)OC,41
[CH]O[C@](C)(F)[C@@H](C)O,234

---

isomer,energy
C=C(F)/C(=N/N)NC,0
CNC1=C(F)CN1N,113
CNC1=[N+]([NH-])CC1F,121
C[N-]C1=C(F)C[NH+]1N,243